Lowest calculated barriers found (electronic energies, gas phase; products apart; closed-shell steps only; machine-learned potential)

**O=C1C(S)N1CO**

| product | reaction energy (kJ/mol) | barrier (kJ/mol) | kind |
|---|---|---|---|
| OC/N=C(/O)C=S | -68 ± 2 | 83 ± 2 |  |
| O=C(C=S)NCO | -146 ± 2 | 96 ± 2 |  |
| OC/N=C/S.[C-]#[O+] | -75 ± 2 | 135 ± 2 | retro-[2+1] cycloaddition |
| C=O.OC1=NC1S | 113 ± 2 | 146 ± 2 | loss of formaldehyde |
| O=C(S)/C=N/CO | -109 ± 2 | 158 ± 2 |  |

**BCN1O[C@@H](O)[C@@]1(C)CCl**

| product | reaction energy (kJ/mol) | barrier (kJ/mol) | kind |
|---|---|---|---|
| BCN(O)C(C)(C=O)CCl | -24 ± 3 | 174 ± 3 |  |
| B/C=N/C(C)(CCl)C(O)O | -181 ± 3 | 194 ± 3 |  |

**CC(C)(Cl)C1=CPCC1**

| product | reaction energy (kJ/mol) | barrier (kJ/mol) | kind |
|---|---|---|---|
| C=C(C)C1=CPCC1.Cl | 71 ± 3 | 207 ± 3 | loss of hydrogen chloride |

**OC/N=C1/O[C@H]2C[C@]1(Br)C2**

| product | reaction energy (kJ/mol) | barrier (kJ/mol) | kind |
|---|---|---|---|
| C=O.N=C1O[C@H]2C[C@]1(Br)C2 | 49 ± 3 | 193 ± 3 | loss of formaldehyde |
| CC1CC(Br)=C(/N=C/O)O1 | -114 ± 3 | 325 ± 9 |  |
| CC1CC(Br)=C(/N=C\O)O1 | -112 ± 3 | 363 ± 3 |  |
| CC1(Br)C=CO/C1=N/CO | -73 ± 3 | 482 ± 3 |  |

**COC(O[SiH3])SC(=O)Br**

| product | reaction energy (kJ/mol) | barrier (kJ/mol) | kind |
|---|---|---|---|
| COC=O.[SiH3]OC(=S)Br | 24 ± 3 | 97 ± 3 |  |
| CO[C@@H]1O[SiH2]O[C@@H](Br)S1 | -121 ± 3 | 187 ± 3 |  |
| COC(O[SiH3])C(=O)SBr | 6 ± 3 | 192 ± 4 |  |
| COC(O[SiH2]Br)SC=O | -123 ± 3 | 201 ± 3 |  |
| COC1O[SiH2]S1.O=CBr | 2 ± 3 | 203 ± 3 |  |
| COC(=O)Br.[SiH3]OC=S | 17 ± 3 | 207 ± 3 |  |
| COC(=S)Br.O=CO[SiH3] | 25 ± 3 | 299 ± 3 |  |

**CCC1=C(OC(=O)F)C1**

| product | reaction energy (kJ/mol) | barrier (kJ/mol) | kind |
|---|---|---|---|
| C=C=C(CC)OC(=O)F | -83 ± 3 | 162 ± 3 |  |
| CCC(=C=O)CC(=O)F | -171 ± 3 | 228 ± 3 |  |
| C/C=C1\CC1=O.O=CF | 57 ± 3 | 260 ± 3 |  |
| CCC1=CC1=O.O=CF | 25 ± 3 | 297 ± 3 |  |

**C[C@@H](N)[C@H](O)ON**

| product | reaction energy (kJ/mol) | barrier (kJ/mol) | kind |
|---|---|---|---|
| CC(N)C=O.NO | 75 ± 2 | 227 ± 2 |  |
| C/C(N)=C\ON.O | 90 ± 2 | 291 ± 2 | loss of water |
| C=CC(O)ON.N | 90 ± 2 | 307 ± 2 | loss of ammonia |

**CN(C)C1(O)ONC=C1CCl**

| product | reaction energy (kJ/mol) | barrier (kJ/mol) | kind |
|---|---|---|---|
| CN(C)C(=O)/C(=C\NO)CCl | -43 ± 3 | 73 ± 3 |  |
| CN(C)c1oncc1CCl.O | -52 ± 3 | 171 ± 3 | loss of water |
| CN(C)[C@@]1(O)O[C@@]1(C=N)CCl | -77 ± 3 | 197 ± 9 | [1,3] shift of a group |
| CN(C)C(C=N)(CCl)C(=O)O | -169 ± 3 | 203 ± 9 |  |
| CN(C)[C@@]1(O)O[C@]1(C=N)CCl | -60 ± 3 | 207 ± 9 | [1,3] shift of a group |
| C=NC.OC1=C(CCl)CNO1 | 102 ± 3 | 277 ± 3 |  |